Computed reactions, easiest found (gas phase, no zero-point energy; reactants and products apart; closed-shell steps only; from a machine-learned potential)

**S=C1CSC1S.S=C=NCCCl**
  S=C(/N=C\CCl)S[C@H]1CS[C@H]1S   activation energy 35 ± 1 kcal/mol; energy change -6 ± 1 kcal/mol  (addition)
  S=CN(CCCl)SC1=C(S)SC1   activation energy 43 ± 1 kcal/mol; energy change -4 ± 1 kcal/mol  (addition)

---

**C[C@H]1C[C@H]2O[C@H](O)[C@@]12F**
  C[C@H]1C[C@@H](O)[C@@]1(F)C=O   activation energy 42 ± 1 kcal/mol; energy change -12 ± 1 kcal/mol

---

**C=CCP.SN1COC1**
  CC(CP)SN1COC1   activation energy 33 ± 1 kcal/mol; energy change -26 ± 1 kcal/mol  (addition)
  PCCCSN1COC1   activation energy 35 ± 1 kcal/mol; energy change -24 ± 1 kcal/mol  (addition)
  PCC(CS)N1COC1   activation energy 46 ± 1 kcal/mol; energy change -30 ± 1 kcal/mol

---

**CO[C@H](C)N[C@H](C)N**
  C/C=N\C(C)N.CO   activation energy 54 ± 1 kcal/mol; energy change 16 ± 1 kcal/mol  (loss of methanol)
  CC=N.COC(C)N   activation energy 56 ± 1 kcal/mol; energy change 14 ± 1 kcal/mol
  C/C=N/C(C)OC.N   activation energy 59 ± 1 kcal/mol; energy change 11 ± 1 kcal/mol  (loss of ammonia)
  C=CN.COC(C)N   activation energy 74 ± 1 kcal/mol; energy change 18 ± 1 kcal/mol
  C=CNC(C)OC.N   activation energy 78 ± 1 kcal/mol; energy change 15 ± 1 kcal/mol  (loss of ammonia)
  C.COC(C)/N=C/N   activation energy 96 ± 1 kcal/mol; energy change 6 ± 1 kcal/mol  (loss of methane)

---

**C=C(S)NO.OCC(=S)CO**
  [O-]/[NH+]=C(/S)CC(S)(CO)CO   activation energy 5 ± 1 kcal/mol; energy change -28 ± 1 kcal/mol  (addition)

---

**C[C@]12O[C@H]1C2=O**
  CC(=O)C=C=O   activation energy 25 ± 1 kcal/mol; energy change -65 ± 1 kcal/mol
  CC(=C=O)C=O   activation energy 28 ± 1 kcal/mol; energy change -60 ± 1 kcal/mol

---

**CPC(C)SC(C)=O**
  C=CPC.CC(O)=S   activation energy 55 ± 1 kcal/mol; energy change 29 ± 1 kcal/mol
  C/C=P\C.CC(=O)S   activation energy 60 ± 1 kcal/mol; energy change 25 ± 1 kcal/mol
  C=C=O.CPC(C)S   activation energy 69 ± 1 kcal/mol; energy change 34 ± 1 kcal/mol  (loss of ketene)
  C=C(O)SC(C)PC   activation energy 71 ± 1 kcal/mol; energy change 21 ± 1 kcal/mol  ([1,3] hydrogen shift)
  C[C@H]1OP(C)[C@H](C)S1   activation energy 77 ± 2 kcal/mol; energy change -8 ± 1 kcal/mol

---

**C=C1CN=C(C)N1**
  CC1=NC(C)=NC1   activation energy 69 ± 1 kcal/mol; energy change -7 ± 1 kcal/mol  ([1,3] hydrogen shift)
  C=C1CNC(=C)N1   activation energy 72 ± 1 kcal/mol; energy change 12 ± 1 kcal/mol  ([1,3] hydrogen shift)
  CC1=N[C@H]2C[C@H]2N1   activation energy 72 ± 1 kcal/mol; energy change 13 ± 1 kcal/mol
  C=C1C[N-]C(=C)[NH2+]1   activation energy 84 ± 1 kcal/mol; energy change 62 ± 1 kcal/mol  ([1,3] hydrogen shift)
  C=C=NCC(C)=N   activation energy 88 ± 2 kcal/mol; energy change 30 ± 1 kcal/mol
  C=C1[N-]CC(C)=[NH+]1   activation energy 91 ± 1 kcal/mol; energy change 42 ± 1 kcal/mol  ([1,5] hydrogen shift)